Lowest calculated barriers found (gas phase, electronic energies; relative to separate molecules; closed-shell steps only; from a machine-learned potential, ±0.9 kcal/mol)

**CCC(=N)NN.C[Si](O)(O)CO**

| product | barrier (kcal/mol) | reaction energy (kcal/mol) |
|---|---|---|
| CCC(N)(CO)[NH+](N)[Si](C)([O-])O | 56.7 | -12.3 |